Computed reactant, transition state and product (electronic energies, gas phase; ±3 kJ/mol)

C[C@H]1C[C@](N)(O)OCO1 → CC1CC(=N)OCO1.O (loss of water)

20
reactant, positions in Å
C -1.22 2.07 -0.75
C -0.84 0.68 -0.29
C 0.62 0.35 -0.58
C 1.01 -0.97 0.08
N 2.43 -1.14 0.11
O 0.43 -2.07 -0.60
O 0.62 -0.95 1.44
C -0.73 -0.65 1.60
O -1.07 0.61 1.11
H -0.60 2.80 -0.23
H -1.06 2.17 -1.82
H -2.26 2.27 -0.53
H -1.50 -0.05 -0.78
H 0.80 0.30 -1.65
H 1.24 1.13 -0.15
H 2.65 -1.90 0.74
H 2.75 -1.41 -0.81
H -0.46 -1.85 -0.88
H -1.35 -1.42 1.12
H -0.92 -0.64 2.67

20
transition state, 191 kJ/mol above the reactant
C -1.22 2.10 -0.65
C -0.76 0.75 -0.18
C 0.72 0.51 -0.39
C 1.19 -0.69 0.37
N 2.28 -1.34 -0.02
O 0.38 -2.06 -1.20
O 0.70 -0.92 1.56
C -0.71 -0.57 1.72
O -1.00 0.68 1.24
H -0.68 2.89 -0.13
H -1.04 2.20 -1.72
H -2.28 2.22 -0.46
H -1.31 -0.06 -0.66
H 0.97 0.38 -1.44
H 1.28 1.36 0.02
H 2.50 -2.09 0.62
H 1.88 -1.75 -0.95
H -0.25 -2.33 -1.87
H -1.24 -1.36 1.18
H -0.88 -0.59 2.78

20
product, +6 kJ/mol relative to the reactant
C -1.60 1.88 -0.36
C -1.03 0.60 0.18
C 0.38 0.33 -0.30
C 1.04 -0.78 0.47
N 1.90 -1.55 -0.06
O 1.70 -1.16 -2.90
O 0.74 -0.86 1.79
C -0.59 -0.49 2.17
O -1.00 0.71 1.61
H -0.98 2.72 -0.06
H -1.63 1.85 -1.45
H -2.61 2.04 0.01
H -1.68 -0.24 -0.08
H 0.42 0.10 -1.36
H 0.98 1.23 -0.13
H 2.25 -2.21 0.63
H 1.95 -1.42 -2.00
H 2.15 -1.77 -3.48
H -1.26 -1.30 1.87
H -0.57 -0.37 3.24

Changing bonds at start, saddle and product (Å; atoms numbered as listed): C4-O6 1.42, 2.24, 3.45; N5-H17 1.01, 1.09, 1.94; O6-H17 2.42, 1.55, 0.97